Easiest reactions found, calculated (electronic energies, gas phase; relative to the pair in contact; products in contact; from a machine-learned potential, ±3 kJ/mol)

From C[CH+]c1ccccc1.OCBr

| product | barrier (kJ/mol) | reaction energy (kJ/mol) |
|---|---|---|
| C=[OH+].CC(Br)c1ccccc1 | 77 | 37 |
| C/C=C1/[CH+]CC=CC1OCBr | 216 | 113 |